Calculated barriers (gas phase, electronic energies; relative to separate molecules; ±0.8 kcal/mol)

reactant: C(=[CH2:3])[OH:4].CC(Br)[c:1]1occ[cH:2]1
product: C[C@@H](Br)[C@:1]1([CH2:3]C=[O:4])OC=C[CH2:2]1
bonds: broken O4–H5; formed C1–C3, C2–H5
barrier: 34.5 kcal/mol

reactant: C(=[CH2:3])[OH:4].CC(Br)c1c[cH:1][cH:2]o1
product: C[C@@H](Br)C1=C[CH2:1][C@H:2]([CH2:3]C=[O:4])O1
bonds: broken O4–H5; formed C1–H5, C2–C3
barrier: 34.9 kcal/mol

reactant: C(=[CH2:3])[OH:4].CC(Br)[c:1]1occ[cH:2]1
product: C[C@H](Br)[C@@H:1]1OC=C[C@H:2]1[CH2:3]C=[O:4]
bonds: broken O4–H5; formed C1–H5, C2–C3
barrier: 35.1 kcal/mol

reactant: C[CH:1](Br)c1occ[cH:2]1.O[CH:4]=[CH2:3]
product: C/[C:1](Br)=C1/OC=C[C@H:2]1[C@@H:4](O)[CH3:3]
bonds: broken C1–H5; formed C2–C4, H5–C3
barrier: 42.2 kcal/mol

reactant: C=[CH:3]O.CC(Br)[c:1]1cc[cH:2]o1
product: C=[C:3](O)[C@H:2]1C=C[C@H:1]([C@H](C)Br)O1
bonds: broken C3–H4; formed C1–H4, C2–C3
barrier: 53.7 kcal/mol